Hydrogen shift, calculated barrier and reaction energy (electronic energies, gas phase; closed-shell steps only; machine-learned potential)

barrier, reaction energy in kcal/mol
CCC1=[O+][BH-](C)CC1=O | CCC1OB(C)CC1=O | 25.7 ± 0.6 | -40.2 ± 0.6
CSC1=C(O)OCC(C)=N1 | CSC1N=C(C)[CH-][O+]=C1O | 52.7 ± 0.7 | +34.8 ± 0.7
CN1N2CN12 | C[NH+]1N2[CH-]N21 | 60.5 ± 0.4 | +57.8 ± 0.4
CC1=C=NC(C)C=C1 | C[C-]1C=CC(C)C#[N+]1 | 61.6 ± 2.1 | +10.0 ± 0.6
CC1=C(Cl)C(C)NC(=S)N1C | CC1=[N+](C)C([S-])=N[C@@H](C)[C@H]1Cl | 67.0 ± 0.8 | +30.4 ± 0.8
C[C@@H]1NCCC[C@]1(P)C(=O)O | C[C@@H]1[NH2+]C[CH-]C[C@]1(P)C(=O)O | 74.6 ± 0.8 | +65.8 ± 0.8